Isomers by computed energy, kcal/mol (gas phase, electronic energies; best shapes found; from a machine-learned potential)

| isomer | energy |
|---|---|
| CN/C(=C\CN)C(C)=O | 0 |
| C/N=C/C(NC)C(C)=O | 2 ± 1 |
| CN[C@H](C(C)=O)[C@@H]1CN1 | 16 ± 1 |
| C=C(O)[C@@H](NC)[C@@H]1CN1 | 24 ± 1 |

| isomer | energy |
|---|---|
| N#CP(F)/C(Cl)=C\F | 0 |
| N#CP(F)/C(F)=C\Cl | 2 ± 1 |
| N#CP1C(Cl)C1(F)F | 24 ± 1 |
| N#C/P=C(/F)C(F)Cl | 26 ± 1 |
| FC1=P(F)=C=NC1Cl | 66 ± 2 |

| isomer | energy |
|---|---|
| CC1(C=N)CCCO1 | 0 |
| C=C(C=N)OCCC | 13 ± 1 |
| CCCOC1(C)C=N1 | 38 ± 1 |

| isomer | energy |
|---|---|
| C[C@H]1CCC(=O)[C@]12[BH2-][OH+]2 | 0 |
| O=C1CC[C@@H]([C@@H]2[BH2-][OH+]2)C1 | 8 ± 1 |
| BC(=O)C1(O)CCCC1 | 11 ± 1 |
| O[C@]12CC[C@H](C1)[C@@]21[BH2-][OH+]1 | 32 ± 1 |